Calculated reactions (electronic energies, gas phase; products apart; closed-shell steps only; ±0.5 kcal/mol)

O=CC[C@H]1C[NH:3][C@@H:2]1[CH3:1]>>O=CCC(C[NH2:3])[CH:2]=[CH2:1]
broken C1-H4, C2-N3; formed N3-H4
Ea = 68.9 kcal/mol, energy change -5.4 kcal/mol

C[C@H]1NC[C@@H]1[CH2:1]C=[O:2]>>C[C@H]1NC[C@@H]1/[CH:1]=C/[OH:2]
broken C1-H3; formed O2-H3
Ea = 70.4 kcal/mol, energy change 7.4 kcal/mol

N#C[CH2:2]/C=N\C#[CH:1]>>N#C/[CH:2]=C/N=C=[CH2:1]
broken C2-H3; formed C1-H3
Ea = 44.4 kcal/mol, energy change -13.6 kcal/mol

C[C@]1(NO)[C@@H]2C[C@H]([CH2:1]1)[NH:2]C2>>C[C@]1(NO)[C@@H]2C[C@H]([CH-:1]1)[NH2+:2]C2
broken C1-H3; formed N2-H3
Ea = 66.8 kcal/mol, energy change 61.3 kcal/mol

C[C@:1]1([NH:2]O)[C@H]2CN[C@H](C2)[CH2:3]1>>C/[C:1]([C@H]1CN[C@@H]([CH3:3])C1)=[N:2]/O
broken C1-C3, N2-H4; formed C3-H4
Ea = 99.2 kcal/mol, energy change -3.6 kcal/mol

C1N[C@@H]2C[C@H]1[C@:2]([CH3:1])([NH:3][OH:4])C2>>C1N[C@@H]2C[C@H]1[C:2](=[NH:3])C2.[CH3:1][OH:4]
broken C1-C2, N3-O4; formed C1-O4
Ea = 100.2 kcal/mol, energy change -10.4 kcal/mol

C[C@@]1(NO)C[C@H]2C[C@@H:1]1[CH2:2][NH:3]2>>C[C@@]1(NO)C[C@H]([N:3]=[CH2:2])C[CH2:1]1
broken C1-C2, N3-H4; formed C1-H4
Ea = 113.5 kcal/mol, energy change 8.8 kcal/mol

OCC[CH:1]([F:2])[SH:3]>>OCC[CH:1]=[S:3].[FH:2]
broken C1-F2, S3-H4; formed F2-H4
Ea = 46.0 kcal/mol, energy change 11.4 kcal/mol

OC[CH2:1][CH:2](S)[F:3]>>OC/[CH:1]=[CH:2]/S.[FH:3]
broken C1-H4, C2-F3; formed F3-H4
Ea = 61.5 kcal/mol, energy change 13.9 kcal/mol

OC[CH2:1][CH:2](F)[SH:3]>>OC/[CH:1]=[CH:2]/F.[SH2:3]
broken C1-H4, C2-S3; formed S3-H4
Ea = 70.8 kcal/mol, energy change 23.3 kcal/mol

FC(S)[CH2:3][CH2:2][OH:1]>>FC(S)[CH:3]=[CH2:2].[OH2:1]
broken O1-C2, C3-H4; formed O1-H4
Ea = 71.0 kcal/mol, energy change 13.5 kcal/mol

FC(S)C[CH2:2][OH:1]>>FC(S)C[CH:2]=[O:1].[H:3][H:4]
broken O1-H3, C2-H4; formed H3-H4
Ea = 94.0 kcal/mol, energy change 26.9 kcal/mol

FC(S)[CH2:3][CH2:2][OH:1]>>FC(S)[CH3:3].[O:1]=[CH2:2]
broken O1-H4, C2-C3; formed C3-H4
Ea = 95.5 kcal/mol, energy change 18.5 kcal/mol